[1,3] hydrogen shift, calculated (gas phase, electronic energies; closed-shell steps only; from a machine-learned potential)

barrier, reaction energy in kJ/mol
O=C1OCC1S>>OC1=C(S)CO1  372 ± 2  +116 ± 2
O=C1OCC1CCO>>OCCC1=C(O)OC1  389 ± 1  +137 ± 1
C[C@]1(F)CO[C@@]1(S)N=O>>C[C@]1(F)CO[C@@]1([S-])[NH+]=O  94 ± 3  +47 ± 3
O=C1C=CCN=C1>>OC1=C=NCC=C1  304 ± 2  +248 ± 9
CS(=O)C1COC1=O>>[CH2-][S+](O)C1COC1=O  219 ± 2  +118 ± 2
C=CCC1COC1=O>>C=CCC1=C(O)OC1  394 ± 1  +136 ± 1
CCC1=CC(C)N1>>C/C=C1/[CH-]C(C)[NH2+]1  336 ± 2  +207 ± 2
CSC(N)C(=O)S>>CSC(N)C(O)=S  136 ± 2  +16 ± 2
CC(C)(F)C(=O)C1=CN1>>CC(C)(F)C(=O)C1=NC1  316 ± 9  -119 ± 3
COC1(N)CCOCS1>>COC1([NH3+])[CH-]COCS1  332 ± 3  +293 ± 3
CC(=O)OC1COC1=O>>C=C(O)OC1COC1=O  321 ± 2  +112 ± 2
NC(F)N=O>>N/C(F)=N\O  296 ± 1  -87 ± 1
CCC(=O)C(C)SCF>>CC/C(O)=C(/C)SCF  278 ± 3  +41 ± 3
C=CC(Br)=C=CN>>C=C/C(Br)=C/C=N  202 ± 2  -70 ± 2
CN(C)C1COC1=O>>CN(C)C1=C(O)OC1  395 ± 2  +139 ± 2
O=C1OCC1C1CC1>>OC1=C(C2CC2)CO1  385 ± 1  +138 ± 1
C=C(C)/C(C)=C/NC=C=N>>C=C(C)/C(C)=C/N=C/C=N  231 ± 3  -81 ± 3
C=CC1SN1NC>>C=C[C-]1SN1[NH2+]C  246 ± 2  +232 ± 2
CCC(=N)C(N)(N)N>>C/C=C(/N)C(N)(N)N  390 ± 2  +26 ± 2
CC(=O)CC1COC1=O>>C=C(O)CC1COC1=O  301 ± 2  +50 ± 2
C=C(C/C(F)=N/N)OC>>C=C(/C=C(\F)NN)OC  304 ± 3  +56 ± 3
CS(=O)(=O)C1COC1=O>>C=S(=O)(O)C1COC1=O  279 ± 3  +194 ± 3
C[BH2-]N(C#[NH+])C[N+](=O)[O-]>>CBN(C=N)C[N+](=O)[O-]  77 ± 3  -206 ± 3
CC(C)(N)C(=S)NS>>[CH2-]C(C)([NH3+])C(=S)NS  311 ± 2  +287 ± 2
O=C1OCC1Br>>OC1=C(Br)CO1  391 ± 2  +135 ± 2